Addition, calculated (gas phase, no zero-point energy; relative to separate molecules; closed-shell steps only)

(barrier, reaction energy; kJ/mol)
BC.O/C=C\CF>>CBC(O)CCF  9 ± 2  -132 ± 2
C=CO.C=P>>CPCC=O  32 ± 2  -164 ± 1
C=CO.O/C=C/S>>C[C@H](O)[C@H](O)C=S  82 ± 2  -107 ± 2
Br.C=CO>>CC(O)Br  84 ± 1  -93 ± 1
CC(=O)O.CO/C=C/O>>COC(C=O)C(C)(O)O  100 ± 2  -37 ± 2
C1=CCC=C1.O/C=C/S>>O=C[C@H](S)[C@@H]1C=CCC1  106 ± 3  -120 ± 3
C/C=C/O.C=CC=C>>C=C[C@H](C)[C@H](C)C=O  122 ± 1  -121 ± 1
N/C=C/O.Oc1ccccc1>>NC[C@H](O)[C@H]1C=CC=CC1=O  139 ± 3  -33 ± 3
O/C=C/F.Oc1ccccc1>>O=C1C=CC=C[C@H]1[C@H](O)CF  148 ± 3  -42 ± 3
COC/C=C/O.c1ccoc1>>COC[C@H](C=O)[C@@H]1C=COC1  151 ± 2  -54 ± 2
O/C=C/C(F)(F)F.[N-]=[N+]=N>>[N-]=[N+]=NC(CO)C(F)(F)F  153 ± 3  -59 ± 3
O/C=C/C(F)F.c1cc[nH]c1>>FC(F)/C=C/OC1CC=CN1  154 ± 3  15 ± 3
O/C=C/S.c1c[nH]cn1>>OC(C=S)N1C=CNC1  164 ± 3  62 ± 3
C=CO.N/C=C/O>>[NH3+][CH-]C(O)CC=O  177 ± 2  103 ± 2
CC(C)/C=C\O.c1c[nH]cn1>>CC(C)C[C@H](O)[C@@H]1C=NC=N1  182 ± 3  -31 ± 3
O/C=C\CCO.O=CO>>OCC/C=C\OC(O)O  183 ± 2  14 ± 2
O/C=C/c1cccs1.[SiH4]>>O/C=C/[C@H]1C=C[C@H]([SiH3])S1  186 ± 3  -28 ± 3
C=COC.O/C=C/C1CCC1>>COCCC(O)C=C1CCC1  191 ± 2  -72 ± 2
O/C=C/S.Oc1ccccc1>>O/C=C/SC1C=C(O)C=CC1  207 ± 4  42 ± 3
C/C=C/O.C=CC=C>>C=CCCO/C=C/C  239 ± 1  -52 ± 1
C=CO.F>>OCCF  241 ± 1  -38 ± 1
C=C(C)/C=C/O.CC(=O)O>>C/C(=C/CO)CCC(=O)O  246 ± 2  -57 ± 2
C=CN(C)C.CS/C=C\O>>CS/C=C\OCCN(C)C  267 ± 3  -18 ± 3
CS(=O)(=O)/C=C/O.O>>CS(=O)(=O)C(O)CO  299 ± 2  -44 ± 2
CN(C)/C=C/O.c1ccoc1>>CN(/C=C/O)CC1CC=CO1  426 ± 3  -29 ± 3